Reactions found by calculation (gas phase, no zero-point energy; relative to separate molecules; from a machine-learned potential, ±0.7 kcal/mol)

reactant: NC(O)CC[OH:3].O1P[C:2]1=[CH2:1]
product: N[C@@H](O)CC[O:3][C@:2]1([CH3:1])OP1
bonds: broken O3–H4; formed C1–H4, C2–O3
reaction energy: -26.7 kcal/mol
barrier: 54.8 kcal/mol